Calculated reactions, lowest barriers found (gas phase, electronic energies; relative to separate molecules; from a machine-learned potential, ±0.8 kcal/mol)

reaction, reaction energy, barrier (kcal/mol)
C=C(C)/C=C\C#N.O=CO -> CC1=C[C@@H](C#N)[C@@H](O)OC1 | -7.5 | 40.6
N#C/C=C/c1cccs1.O=CO -> N#CC/C=C1/SC=CC1OC=O | +10.0 | 44.9
N#C/C=C/c1cccs1.O=CO -> O[C@@H]1N=C=C[C@H](c2cccs2)O1 | +54.5 | 59.2
N#C/C=C/c1cccs1.O=CO -> N=C=CC(C(=O)O)c1cccs1 | +4.8 | 71.8